Lowest calculated barriers found (gas phase, electronic energies; relative to separate molecules; ±0.8 kcal/mol)

C=C1NC(O)N1C(C)(C)SC
* C=C(N)N(C=O)C(C)(C)SC, activation energy 45 kcal/mol   reaction energy -19 kcal/mol
* CSC(C)(C)N(C=O)C(C)=N, activation energy 45 kcal/mol   reaction energy -24 kcal/mol
* CCC1=[N+](C(C)(C)[S-])C(O)N1, activation energy 73 kcal/mol   reaction energy +10 kcal/mol

* * *

C/C(O)=C(/N)O.CSc1cscn1
* CSC1=CS[C@@H]([C@@](N)(O)C(C)=O)N1, activation energy 19 kcal/mol   reaction energy -13 kcal/mol
* C=C(O)[C@@](N)(O)[C@]1(SC)CSC=N1, activation energy 39 kcal/mol   reaction energy -8 kcal/mol